Calculated reactions, lowest barriers found (electronic energies, gas phase; products apart; closed-shell steps only; machine-learned potential)

CCC#CC(=O)C(C)(C)N

| product | barrier (kcal/mol) | reaction energy (kcal/mol) | kind |
|---|---|---|---|
| C=C(C)N.CCC=C=C=O | 57.1 ± 0.7 | 27.2 ± 0.7 |  |
| CCC#CC1(O)NC1(C)C | 63.3 ± 0.7 | 21.0 ± 0.7 |  |
| C#CCC.CC(C)=N.[C-]#[O+] | 66.3 ± 0.7 | 23.7 ± 0.7 |  |
| C/C=C\C(=C=O)C(C)(C)N | 74.9 ± 0.7 | -7.6 ± 0.7 |  |
| CCC#CNC(C)(C)C=O | 91.5 ± 0.8 | 12.2 ± 0.7 |  |

C=C=C=NOC(O)(F)F

| product | barrier (kcal/mol) | reaction energy (kcal/mol) | kind |
|---|---|---|---|
| C=C(C#N)OC(O)(F)F | 31.2 ± 2.1 | -66.8 ± 0.6 | [1,3] shift of a group |
| C=C(F)C#N.O=C(O)F | 34.3 ± 0.6 | -64.4 ± 0.6 |  |
| C=C=C=NOC(=O)F.F | 42.9 ± 0.6 | 5.4 ± 0.6 | loss of hydrogen fluoride |
| C=C=C=NO.O=C(F)F | 49.7 ± 0.6 | 10.5 ± 0.6 |  |

C=C/C(C)=C(\N)C(=C)Cl

| product | barrier (kcal/mol) | reaction energy (kcal/mol) | kind |
|---|---|---|---|
| C=C(Cl)C(=N)/C(C)=C\C | 30.8 ± 0.6 | -2.1 ± 0.6 | [1,5] hydrogen shift |
| C=CC(=C)/C(N)=C(\C)Cl | 38.0 ± 0.7 | -2.8 ± 0.6 | [1,5] hydrogen shift |
| C=C(Cl)C(=N)/C(C)=C/C | 66.7 ± 0.7 | -2.0 ± 0.6 | [1,5] hydrogen shift |

CN/C=C(\N)[C@H]1N[C@@H]1F

| product | barrier (kcal/mol) | reaction energy (kcal/mol) | kind |
|---|---|---|---|
| CNC(F)/C(N)=C\C=N | 35.3 ± 0.6 | -21.9 ± 0.6 |  |
| CN/C=C(\N)[CH-]/[NH+]=C/F | 36.5 ± 0.6 | 26.2 ± 0.6 | ring opening |
| CNC/C(N)=C\C(=N)F | 46.0 ± 2.1 | -25.4 ± 0.6 |  |